Calculated barriers (gas phase, no zero-point energy; relative to separate molecules; machine-learned potential)

# C[C@@H]1OC(=C=S)[C@H]1SC=S

| product | barrier (kcal/mol) | kind |
|---|---|---|
| C[C@@H]1O/C(=C\[S-])[C@H]1[S+]=C=S | 35.8 ± 2.1 | [1,5] hydrogen shift |
| C[C@@H]1C(=S)C(=O)[C@H]1SC=S | 43.1 ± 2.1 | [1,3] shift of a group |
| CC1=CC(=C=S)O1.S=CS | 51.3 ± 0.7 |  |
| CC1OC(C=S)=C1SC=S | 89.9 ± 2.1 | [1,3] hydrogen shift |

# C=C(/N=C/C)OC(P)(Cl)CC

| product | barrier (kcal/mol) | kind |
|---|---|---|
| C/C=N/C(C)=O.CCC(=P)Cl | 34.2 ± 0.8 |  |
| C=C(/N=C/C)O/C(P)=C/C.Cl | 37.8 ± 0.8 | loss of hydrogen chloride |
| C/C=C(/P)Cl.C/C=N/C(C)=O | 42.7 ± 0.8 |  |
| C=C(O)/N=C/C.CCC(=P)Cl | 53.6 ± 0.8 |  |
| C/C=N/[C@@]1(C)CC[C@@](P)(Cl)O1 | 68.9 ± 2.2 |  |
| C=C1N[C@@H](C)P[C@@](Cl)(CC)O1 | 75.5 ± 0.8 |  |

# C#C/C=C\S.OC1SC=C1S

| product | barrier (kcal/mol) | kind |
|---|---|---|
| O[C@@H]1S[C@H](/C=C/C=C\S)C1=S | 22.6 ± 0.8 | addition |
| O[C@@H]1S[C@@H](/C=C/C=C\S)C1=S | 23.9 ± 0.8 | addition |

# FC1CC=C1S

| product | barrier (kcal/mol) | kind |
|---|---|---|
| C=C/C(S)=C/F | 32.0 ± 0.4 | ring opening |
| FC1CCC1=S | 52.6 ± 0.4 |  |
| F[C@@H]1C[C@H]2S[C@@H]12 | 54.0 ± 2.0 |  |
| F.SC1=CC=C1 | 83.9 ± 0.4 | loss of hydrogen fluoride |
| FCC1C=C1S | 91.3 ± 0.4 |  |

# C[C@@H]1N[C@]12CO2

| product | barrier (kcal/mol) | kind |
|---|---|---|
| C=C=O.CC=N | 40.2 ± 2.0 | loss of ketene |
| CC1[NH+]=C1C[O-] | 45.1 ± 0.4 | ring opening |
| C[C@@H]1N[C@H]1C=O | 51.8 ± 0.4 |  |
| CC1OCC1=N | 58.8 ± 0.4 |  |

# CC1=CC(O)S1.O=C1OC(=O)C1=S

| product | barrier (kcal/mol) | kind |
|---|---|---|
| C=C1S[C@@H](O)[C@@H]1SC1C(=O)OC1=O | 5.3 ± 0.9 | addition |
| CC1(SC2C(=O)OC2=O)C=C(O)S1 | 16.1 ± 0.9 | addition |